Lowest calculated barriers found (gas phase, no zero-point energy; machine-learned potential, ±5 kJ/mol)

Start: C=CC(C#N)O/C=C/c1ccc(C#N)cc1

| product | reaction energy (kJ/mol) | barrier (kJ/mol) |
|---|---|---|
| N#C/C=C\CC(C=O)c1ccc(C#N)cc1 | -91 | 125 |
| C=C[C-](C#N)/[O+]=C\Cc1ccc(C#N)cc1 | 146 | 214 |